Computed reactions and their energies (gas phase, no zero-point energy)

C[C@@H]1C2=[CH:1]C[C@@H]1[S:2][C:3]2(C)C>>C[C@@H]1C(=[C:3](C)C)[C@H:1]2C[C@@H]1[S:2]2
broken S2–C3; formed C1–S2
ΔE -29 ± 1 kcal/mol

CC1(C)S[C@H]2C[CH:3]=[C:2]1[C@H:1]2C>>CC1(C)S[C@H]2C[C@@H:3]3[C@@:1]2(C)[C@H:2]13
broken C1–H4; formed C1–C3, C2–H4
ΔE -25 ± 1 kcal/mol

N=C(F)/C=C1/[CH2:1][CH:2]1N>>[NH-]/C(F)=C/C(=[CH2:1])[CH:2]=[NH2+]
broken C1–C2
ΔE +16 ± 2 kcal/mol

N[CH:3]1/C(=C\C(F)=[NH:1])[CH2:2]1>>N[CH:3]1C(=[CH2:2])C=C(F)[NH:1]1
broken C2–C3; formed N1–C3
ΔE -23 ± 1 kcal/mol